Lowest calculated barriers found (electronic energies, gas phase; reactants and products apart; closed-shell steps only)

From C=CN(C)C(=O)CC

| product | barrier (kcal/mol) | reaction energy (kcal/mol) |
|---|---|---|
| C/C=C([O-])/[N+](C)=C\C | 56.1 ± 0.6 | 38.5 ± 0.6 |
| C=CN(C)/C(O)=C/C | 70.2 ± 0.6 | 24.2 ± 0.6 |
| C=CNC.CC=C=O | 81.9 ± 0.6 | 42.0 ± 0.6 |
| C/C=N\C.CC=C=O | 85.9 ± 0.6 | 41.1 ± 0.6 |
| C/C=C([O-])/[N+](C)=C/C | 86.9 ± 0.6 | 35.6 ± 0.6 |
| C#C.CCC(=O)NC | 91.0 ± 0.6 | 37.4 ± 0.6 |


From C/N=C\B(C)C

| product | barrier (kcal/mol) | reaction energy (kcal/mol) |
|---|---|---|
| C.CB1C=NC1 | 54.6 ± 0.5 | 24.9 ± 0.4 |


From CC(O)OCF.CC1=NC1N=O

| product | barrier (kcal/mol) | reaction energy (kcal/mol) |
|---|---|---|
| C/C(=N\C=[NH+]\[O-])OC(C)OCF | 33.5 ± 0.8 | -45.8 ± 0.9 |
| C[C@@H](OCF)O[C@@]1(C)N[C@@H]1N=O | 46.1 ± 0.8 | -17.7 ± 0.8 |


From C=C(C)SOS.C[C@@H]1S[C@@H]1O

| product | barrier (kcal/mol) | reaction energy (kcal/mol) |
|---|---|---|
| C=C(C)SOS.CC(S)C=O | 24.6 ± 0.8 | -6.8 ± 0.8 |
| C[C@@H]1S[C@@H]1OC[C@H](C)SOS | 50.0 ± 0.8 | -14.2 ± 0.8 |
| C[C@H](CO[C@H]1S[C@H]1C)SOS | 54.9 ± 0.8 | -13.6 ± 0.8 |


From C/C=C(/O)CC1CON1

| product | barrier (kcal/mol) | reaction energy (kcal/mol) |
|---|---|---|
| C/C=C(/O)CC=N.C=O | 39.5 ± 2.1 | -26.8 ± 0.6 |
| C1=CON1.C=C(O)CC | 62.0 ± 0.6 | 27.5 ± 0.6 |


From C/C(N)=C/C1(O)NC1=N

| product | barrier (kcal/mol) | reaction energy (kcal/mol) |
|---|---|---|
| C/C(N)=C/C(=O)C(=N)N | 6.4 ± 0.6 | -51.1 ± 0.7 |
| C/C(N)=C/C(=N)O.[C-]#[NH+] | 25.5 ± 0.6 | -12.4 ± 0.6 |
| CC(=N)/C=C1/NC1=N.O | 45.3 ± 0.6 | 21.3 ± 0.6 |
| C/C(N)=C/C1=NC1=N.O | 55.5 ± 0.7 | 4.4 ± 0.6 |


From C=C(C)C1(SF)C=C1C

| product | barrier (kcal/mol) | reaction energy (kcal/mol) |
|---|---|---|
| C=C=CC(SF)=C(C)C | 34.2 ± 0.7 | -16.6 ± 0.6 |
| C=C(C)C(=S)/C=C(/C)F | 43.8 ± 0.6 | -47.5 ± 0.6 |
| C=C(C)C(=S)/C(C)=C\F | 48.4 ± 0.6 | -43.8 ± 0.6 |
| C[C-]1C[C@H]2[C@@]3(C)[S+](F)[C@@]123 | 51.3 ± 0.8 | 34.1 ± 0.7 |


From CC(O)/C=N/CF

| product | barrier (kcal/mol) | reaction energy (kcal/mol) |
|---|---|---|
| C[C@@H]1O[C@H]1NCF | 52.9 ± 0.5 | 14.1 ± 0.5 |
| C=N[C@@H](F)[C@H](C)O | 61.8 ± 0.5 | 1.2 ± 0.5 |
| C/C(O)=C\NCF | 75.1 ± 0.5 | 4.0 ± 0.5 |
| CC=C=NCF.O | 84.1 ± 0.5 | 24.0 ± 0.5 |
| C/C=C/N=C\F.O | 92.6 ± 0.5 | 9.8 ± 0.5 |
| C/C=C\N=C/F.O | 93.6 ± 0.5 | 9.8 ± 0.5 |


From C[C@@]1(NBS)C[C@H]1O

| product | barrier (kcal/mol) | reaction energy (kcal/mol) |
|---|---|---|
| C/C(=N\BS)C(C)O | 62.3 ± 2.1 | -8.5 ± 0.6 |
| C/C(=N/BS)C(C)O | 62.6 ± 2.1 | -6.2 ± 0.6 |
| CC(C)(C=O)NBS | 69.8 ± 2.1 | -17.5 ± 0.6 |
| C=C1CC1O.NBS | 98.0 ± 0.6 | 32.4 ± 0.6 |


From CCOC#CC(=S)OC

| product | barrier (kcal/mol) | reaction energy (kcal/mol) |
|---|---|---|
| C=C.COC(=S)C=C=O | 30.2 ± 0.7 | -16.8 ± 0.7 |
| CCOC1=C=C(OC)S1 | 41.1 ± 0.6 | 39.5 ± 0.6 |
| CCOC#CC(=O)SC | 50.5 ± 0.6 | -13.1 ± 0.6 |
| C=O.CCOC=C=C=S | 54.6 ± 0.6 | 8.6 ± 0.7 |
| COC(S)=C=C1OC1C | 60.8 ± 0.6 | 17.4 ± 0.6 |


From ClC1=CC2=C(C1)C2

| product | barrier (kcal/mol) | reaction energy (kcal/mol) |
|---|---|---|
| ClC1=CC2CC2=C1 | 33.9 ± 0.5 | -18.2 ± 0.5 |
| ClC1C=C2CC2=C1 | 36.8 ± 0.5 | 7.1 ± 0.5 |


From CON=C=CC1(C)CC1(C)C

| product | barrier (kcal/mol) | reaction energy (kcal/mol) |
|---|---|---|
| C=O.CC1(C)CC1(C)CC#N | 18.3 ± 0.8 | -48.1 ± 0.8 |